Calculated relative energies of isomers, kJ/mol (gas phase, electronic energies; best shapes found; from a machine-learned potential)

| isomer | energy |
|---|---|
| CC=C=NC(=N)N=O | 0 |
| C=C=N/C(N=O)=N/C | 34 ± 9 |
| C#C/N=C(/N=O)NC | 40 ± 2 |

---

| isomer | energy |
|---|---|
| CC(=O)/C=C/C(=S)Br | 0 |
| C/C(C=O)=C\C(=S)Br | 10 ± 2 |
| C[C@]12O[C@H]1[C@H]2C(=S)Br | 248 ± 2 |

---

| isomer | energy |
|---|---|
| N=C1CC[C@H](O)[Si@](F)(Br)O1 | 0 |
| CC[C@@H]1OC(=N)O[Si@@]1(F)Br | 20 ± 3 |
| CC[C@H](O)[Si@](F)(Br)OC#N | 82 ± 3 |

---

| isomer | energy |
|---|---|
| ClC1=NC(Cl)=C(Cl)C1 | 0 |
| ClC1=CC(Cl)=NC1Cl | 1 ± 2 |
| ClC1=NC(Cl)(Cl)C=C1 | 14 ± 2 |
| ClC1=CC(Cl)C(Cl)=N1 | 15 ± 2 |

---

| isomer | energy |
|---|---|
| CCC(C)(C=O)SNC | 0 |
| CC[C@]1(SNC)C[C@@H]1O | 81 ± 3 |
| CCC1([NH+](C)[S-])CC1O | 141 ± 3 |

---

| isomer | energy |
|---|---|
| CCC/C(=C\C=O)CBr | 0 |
| CC[C@H]1OC=C[C@H]1CBr | 1 ± 3 |
| CC/C=C(\C=C/O)CBr | 24 ± 3 |
| CCCC(/C=C\O)=C\Br | 31 ± 3 |
| C[C@H]1C[C@]1(/C=C\O)CBr | 60 ± 3 |
| C=C(/C=C\OCC)CBr | 64 ± 3 |
| CC/C=C(/CBr)C1CO1 | 99 ± 3 |